[3,3] sigmatropic shift: 6 computed examples (gas phase, no zero-point energy; closed-shell steps only)

(barrier, reaction energy; eV)
C=C(O)OC(=C=C=O)CC → CCC#CC(=O)CC(=O)O: 1.01 ± 0.02, -1.13 ± 0.02
C#C[C@@H]1O/C(=C\OC)[C@@H](C)O1 → CO[C@@H]1C=C=CO[C@H](C)C1=O: 1.84 ± 0.02, -0.19 ± 0.02
C/C=C1/SSN=CC1C → C[C@@H]1C(=S)[C@H](C)[C@H]1N=S: 2.55 ± 0.03, 1.53 ± 0.09
C=C(O)C(F)N(N)/C=C/Cl → N/N=C/C(Cl)C/C(O)=C/F: 1.88 ± 0.03, -0.40 ± 0.03
C=CNN(F)N=C=C=O → N=CCC(=C=O)/N=N/F: 1.21 ± 0.03, -2.40 ± 0.03
C#CC(=C=S)OC(=O)F → C#CC#CSOC(=O)F: 1.84 ± 0.03, 0.62 ± 0.03